Isomers by computed energy, kcal/mol (gas phase, electronic energies; best shapes found)

isomer,energy
C=C=NS/N=C\C(=S)Cl,0.0
ClC12C=NSN1[C]CS2,0.5 ± 0.6
SC1(Cl)C=NSC=C=N1,0.9 ± 0.7
C#CN1SN=CC1(S)Cl,7.8 ± 0.6
C#CNS/N=C\C(=S)Cl,10.9 ± 0.6

isomer,energy
CC(C)CC/C=C/C#N,0.0
CC(C)C/C=C/CC#N,1.4 ± 0.6
CC(C)[C@@H]1C[C@H]1CC#N,5.4 ± 0.6
CC(C)[C@]12C[C@H]1C[C]N2,44.6 ± 0.6

isomer,energy
NC(Cc1ccccc1)B(O)O,0.0
N[C@@H]1C[C@H]2C=CC=C[C@@H]2OB1O,30.2 ± 0.8
N[C@@H]1C[C@@]2(C=CC=CC2)OB1O,30.6 ± 0.9

isomer,energy
C=C(C)SC,0.0
CCCC=S,1.5 ± 0.3
C/C=C/SC,1.6 ± 0.3
C=CCSC,4.3 ± 0.3
CSC1CC1,10.5 ± 0.3
[CH2-]/[S+]=C\CC,35.4 ± 0.3